Calculated barriers (gas phase, electronic energies; closed-shell steps only; ±0.6 kcal/mol)

reaction, barrier (kcal/mol)
C=C(NO)[C@@H]1CC[C@H]1O>>C/C(=N/O)[C@@H]1CC[C@H]1O,55.1
C=C(NO)[C@@H]1CC[C@H]1O>>C=C(NO)C1=CCC1.O,73.3
C=C(NO)[C@@H]1CC[C@H]1O>>C=C(CCCC=O)NO,75.6
C=C(NO)[C@@H]1CC[C@H]1O>>C=C(NO)C(C=O)CC,77.2
CCNC(=N)C#CCl>>CC/N=C(/N)C#CCl,46.4
CCNC(=N)C#CCl>>C=C.N=C(N)C#CCl,55.8
CCNC(=N)C#CCl>>CC[NH+]1C([NH-])=C=C1Cl,56.5
CCNC(=N)C#CCl>>C#CCl.CCN=C=N,77.0